Calculated relative energies of isomers, kcal/mol (gas phase, no zero-point energy; best shapes found; from a machine-learned potential, ±0.6 kcal/mol)

FC1CCC2(CC2)O1  0.0
FC1CCOC12CC2  9.0
FC1COC2(CC2)C1  9.5
OCC(F)CC1=CC1  40.9

C=CC1(F)OC1(C)C  0.0
CC1=C(F)C(C)(C)O1  8.4
C=C=C(F)C(C)(C)O  11.6